Retro-[4+2] cycloaddition, calculated (gas phase, electronic energies; products apart; closed-shell steps only; ±3 kJ/mol)

(barrier, reaction energy; kJ/mol)
CO[C@@H]1CN=CNN1[C@H](C)O → C=NC=N.CO/C=N\C(C)O: 218, +48
CNC1=CNC=C(C)C1 → C#CC.C=C(C=N)NC: 350, +201
CN1C(=O)OCN=C1S → C=N/C(S)=N/C.O=C=O: 117, +48
O=C1C=CSCN1CO → C=NCO.O=C=CC=S: 227, +229
C=C=NCC1(F)CC=NNC1 → C=C=NCC(=C)F.C=CN=N: 300, +204
C=C1N[C@@H]2C=N[C@@]1(S)S2 → C=C=N.Sc1nccs1: 179, +20